Easiest reactions found, calculated (electronic energies, gas phase; relative to separate molecules; from a machine-learned potential)

Reactions of C1=CCC=C1.C=C=CN
1. C=C1[C@H]2C=C[C@H](C2)[C@H]1N; energy change -39.4 ± 0.7 kcal/mol   barrier 15.7 ± 0.7 kcal/mol
2. N/C=C1/C[C@H]2C=C[C@@H]1C2; energy change -41.2 ± 0.6 kcal/mol   barrier 17.2 ± 0.6 kcal/mol
3. N/C=C\CC1C=CC=C1; energy change -37.7 ± 0.6 kcal/mol   barrier 27.6 ± 0.8 kcal/mol
4. C=C(C=N)C1C=CCC1; energy change -40.0 ± 0.6 kcal/mol   barrier 32.0 ± 0.6 kcal/mol
5. C=C=CNC1CC=CC1; energy change -14.5 ± 0.6 kcal/mol   barrier 55.1 ± 0.6 kcal/mol

Reactions of C1=CCC=C1.C=C=CC
1. C/C=C1\C[C@H]2C=C[C@@H]1C2; energy change -39.9 ± 0.4 kcal/mol   barrier 19.0 ± 0.4 kcal/mol
2. C=C1[C@H]2C=C[C@H](C2)[C@H]1C; energy change -39.4 ± 0.4 kcal/mol   barrier 19.3 ± 0.4 kcal/mol
3. C/C=C(\C)C1C=CC=C1; energy change -36.5 ± 0.4 kcal/mol   barrier 30.9 ± 0.4 kcal/mol
4. C=C(CC)C1C=CC=C1; energy change -35.2 ± 0.4 kcal/mol   barrier 31.8 ± 0.4 kcal/mol
5. CC#CCC1CC=CC1; energy change -22.6 ± 0.4 kcal/mol   barrier 33.6 ± 0.4 kcal/mol
6. C=CC(=C)C1C=CCC1; energy change -32.1 ± 0.4 kcal/mol   barrier 34.2 ± 0.4 kcal/mol
7. C/C=C(/C)C1C=CC=C1; energy change -36.2 ± 0.4 kcal/mol   barrier 35.2 ± 0.4 kcal/mol

Reactions of C#CCC=C=C.C1=CCC=C1
1. C=C=CCC1=C[C@H]2C=C[C@@H]1C2; energy change -33.5 ± 0.4 kcal/mol   barrier 22.1 ± 0.4 kcal/mol
2. C#CCC(C#C)C1CC=CC1; energy change -20.6 ± 0.5 kcal/mol   barrier 33.4 ± 0.5 kcal/mol

Reactions of C1=CCC=C1.C=C=COC(F)(F)F
1. C=C1[C@H]2C=C[C@H](C2)[C@H]1OC(F)(F)F; energy change -45.6 ± 0.9 kcal/mol   barrier 17.1 ± 0.9 kcal/mol
2. FC(F)(F)O/C=C\CC1C=CC=C1; energy change -40.0 ± 0.9 kcal/mol   barrier 27.3 ± 0.9 kcal/mol
3. C/C(=C\OC(F)(F)F)C1C=CC=C1; energy change -42.9 ± 0.9 kcal/mol   barrier 29.2 ± 0.9 kcal/mol
4. C=CC(OC(F)(F)F)C1C=CC=C1; energy change -40.6 ± 0.9 kcal/mol   barrier 30.0 ± 0.9 kcal/mol
5. FC(F)(F)OC#CCC1C=CCC1; energy change -11.5 ± 0.9 kcal/mol   barrier 38.4 ± 0.9 kcal/mol

Reactions of C1=CCC=C1.C=C=CO
1. O/C=C1/C[C@H]2C=C[C@@H]1C2; energy change -42.0 ± 0.4 kcal/mol   barrier 16.3 ± 0.4 kcal/mol
2. C=C1[C@H]2C=C[C@H](C2)[C@H]1O; energy change -41.7 ± 0.4 kcal/mol   barrier 17.9 ± 0.5 kcal/mol
3. C=C1[C@H](O)[C@H]2C=C[C@@H]1C2; energy change -40.7 ± 0.4 kcal/mol   barrier 19.2 ± 0.6 kcal/mol
4. C/C(=C/O)C1C=CC=C1; energy change -39.8 ± 0.4 kcal/mol   barrier 28.6 ± 0.4 kcal/mol
5. C=C1[C@H](O)[C@H]2CC=C[C@@H]12; energy change -32.0 ± 0.4 kcal/mol   barrier 33.0 ± 2.0 kcal/mol
6. C=C(CO)C1C=CC=C1; energy change -35.7 ± 0.4 kcal/mol   barrier 34.6 ± 0.4 kcal/mol

Reactions of C1=CCC=C1.C=C=CC=O
1. C=C1[C@H]2C=C[C@H](C2)[C@H]1C=O; energy change -36.7 ± 0.4 kcal/mol   barrier 13.9 ± 0.4 kcal/mol
2. C=C=CC(O)C1C=CC=C1; energy change -11.1 ± 0.4 kcal/mol   barrier 28.3 ± 0.4 kcal/mol
3. C=C(CC=O)C1C=CC=C1; energy change -32.4 ± 0.4 kcal/mol   barrier 31.1 ± 0.4 kcal/mol
4. C=C=C(C=O)C1C=CCC1; energy change -21.8 ± 0.4 kcal/mol   barrier 45.1 ± 0.5 kcal/mol
5. C=C=CCOC1C=CC=C1; energy change 4.0 ± 0.4 kcal/mol   barrier 49.6 ± 0.5 kcal/mol

Reactions of C1=CCC=C1.C=C=CC1CCC1
1. C=C1[C@H]2C=C[C@H](C2)[C@@H]1C1CCC1; energy change -39.2 ± 0.5 kcal/mol   barrier 21.6 ± 0.5 kcal/mol
2. C=C=C(C1C=CCC1)C1CCC1; energy change -21.1 ± 0.5 kcal/mol   barrier 45.0 ± 0.5 kcal/mol

Reactions of C1=CCC=C1.C=C=CC(C)C
1. C=C1[C@H]2C=C[C@H](C2)[C@@H]1C(C)C; energy change -37.1 ± 0.5 kcal/mol   barrier 20.9 ± 0.4 kcal/mol
2. CC(C)/C=C1/C[C@H]2C=C[C@@H]1C2; energy change -38.9 ± 0.5 kcal/mol   barrier 21.5 ± 0.4 kcal/mol